Computed reactions, easiest found (gas phase, no zero-point energy; products apart; closed-shell steps only; ±0.03 eV)

reaction, barrier, reaction energy (eV)
FC1=C=NC=CC1>>C=C/C=N\C#CF  1.62  0.36
FC1=C=NC=CC1>>[C-]#[N+]/C=C\C=C\F  1.85  -1.25
FC1=C=NC=CC1>>FC1=CCC=N[C]1  1.91  0.23
FC1=C=NC=CC1>>FC1=C2N=CC2C1  2.29  1.07
CC(=C\S)/C(C=S)=C(\O)S>>C/C(CS)=C(\C=S)C(=O)S  1.04  -0.28
CC(=C\S)/C(C=S)=C(\O)S>>C/C(=C\S)C(=C=S)C=S.O  1.90  0.78
CC1NCC(=O)C1(N)N>>CC1NCC(=O)C1=N.N  2.58  0.71
CC1NCC(=O)C1(N)N>>CC1NC=C(O)C1(N)N  3.59  0.43